Computed reactant, transition state and product (gas phase, electronic energies; ±3 kJ/mol)

CCN(CCl)C(O)(F)Cl → CCN(CCl)C(=O)F.Cl (loss of hydrogen chloride)

Reactant (Å):
C 1.46 0.48 -1.53
C 0.88 0.69 -0.14
N -0.15 -0.30 0.17
C -1.31 -0.27 -0.66
Cl -1.34 -1.60 -1.86
C -0.38 -0.56 1.52
O -1.21 -1.62 1.66
F 0.80 -0.77 2.16
Cl -1.11 0.89 2.42
H 2.24 1.22 -1.71
H 0.71 0.59 -2.31
H 1.89 -0.51 -1.62
H 0.46 1.70 -0.05
H 1.67 0.59 0.60
H -1.34 0.65 -1.23
H -2.22 -0.38 -0.07
H -1.53 -1.62 2.57

Transition state (Å), 49 kJ/mol above it:
C 1.48 0.44 -1.56
C 0.96 0.67 -0.16
N -0.12 -0.27 0.19
C -1.33 -0.24 -0.61
Cl -1.36 -1.57 -1.79
C -0.20 -0.82 1.37
O -1.11 -1.68 1.68
F 0.86 -0.76 2.12
Cl -1.63 0.82 2.65
H 2.27 1.16 -1.77
H 0.70 0.58 -2.31
H 1.88 -0.56 -1.67
H 0.55 1.67 -0.03
H 1.75 0.54 0.57
H -1.35 0.69 -1.16
H -2.19 -0.32 0.04
H -1.65 -1.17 2.35

Product (Å), at -70 kJ/mol:
C 1.84 -0.25 -1.40
C 1.16 0.69 -0.42
N -0.05 0.13 0.19
C -1.33 0.45 -0.36
Cl -1.70 -0.47 -1.86
C -0.00 -0.84 1.13
O -0.91 -1.44 1.62
F 1.26 -1.07 1.50
Cl -3.51 -0.07 2.84
H 2.72 0.24 -1.82
H 1.17 -0.51 -2.22
H 2.16 -1.16 -0.91
H 0.85 1.60 -0.92
H 1.84 0.97 0.38
H -1.35 1.50 -0.64
H -2.11 0.22 0.35
H -2.53 -0.81 2.45

Bond lengths, start to saddle to product (Å; atoms in order): C6-Cl9 1.87, 2.53, 3.97; O7-H17 0.96, 1.01, 1.93; Cl9-H17 2.55, 2.01, 1.29


N#CC1C=CC=CC1=O → N#C/C=C\C=C/C=C=O (ring opening)

Reactant (Å):
O -1.41 1.99 0.56
C -0.64 1.15 0.15
C 0.72 1.47 -0.30
C 1.62 0.50 -0.53
C 1.30 -0.91 -0.39
C 0.06 -1.31 -0.09
C -1.06 -0.32 0.03
C -1.99 -0.69 1.10
N -2.70 -1.04 1.95
H 0.97 2.52 -0.36
H 2.63 0.77 -0.82
H 2.09 -1.64 -0.52
H -0.18 -2.36 0.03
H -1.63 -0.35 -0.91

Transition state (Å), 160 kJ/mol above it:
O -1.75 2.04 -0.25
C -0.75 1.44 -0.19
C 0.61 1.43 0.03
C 1.46 0.32 0.05
C 1.17 -1.01 -0.27
C -0.12 -1.38 -0.63
C -1.25 -0.72 -0.13
C -1.31 -0.43 1.27
N -1.39 -0.18 2.40
H 1.06 2.41 -0.09
H 2.51 0.56 0.17
H 2.00 -1.67 -0.46
H -0.26 -2.14 -1.40
H -2.21 -0.87 -0.59

Product (Å), at 94 kJ/mol:
O -1.53 1.99 -0.82
C -0.48 1.80 -0.40
C 0.74 1.59 0.09
C 1.49 0.35 -0.06
C 1.07 -0.87 -0.43
C -0.30 -1.32 -0.69
C -1.37 -1.14 0.10
C -1.32 -0.49 1.37
N -1.30 0.03 2.41
H 1.18 2.43 0.59
H 2.55 0.47 0.11
H 1.83 -1.62 -0.61
H -0.45 -1.91 -1.58
H -2.34 -1.53 -0.19

Changing bonds at start, saddle and product (Å; atoms numbered as listed): C2-C7 1.54, 2.21, 3.11